Calculated barriers for different R in [R]CC(=O)F with dimethylamine (gas phase, no zero-point energy; relative to separate molecules; lowest routes found; ±0.7 kcal/mol)

R = aminomethyl: CNC.NCCC(=O)F → CN(C)C(=O)CCN.F

barrier, kcal/mol
CNC.NC(=O)CC(=O)F → CN(C)C(=O)CC(N)=O.F: 5.7
CNC.O=C(F)CS → CN(C)C(=O)CS.F: 10.9
CNC.O=C(F)CC(F)F → CN(C)C(=O)CC(F)F.F: 11.1
CNC.O=C(F)CO → CN(C)C(=O)CO.F: 11.7
CNC.NCC(=O)F → CN(C)C(=O)CN.F: 13.5
CC(=O)F.CNC → CC(=O)N(C)C.F: 14.5
CCCC(=O)F.CNC → CCCC(=O)N(C)C.F: 15.7
CNC.NCCC(=O)F → CN(C)C(=O)CCN.F: 15.8
CN(C)CC(=O)F.CNC → CN(C)CC(=O)N(C)C.F: 15.8
CNC.O=C(O)CCC(=O)F → CN(C)C(=O)CCC(=O)O.F: 15.9
CC(=O)CCC(=O)F.CNC → CC(=O)CCC(=O)N(C)C.F: 16.5
CNC.O=C(F)CCO → CN(C)C(=O)CCO.F: 16.6
CNC.O=C(F)CC1CCC1 → CN(C)C(=O)CC1CCC1.F: 16.8
CNC.C[Si](C)(C)CC(=O)F → CN(C)C(=O)C[Si](C)(C)C.F: 17.7
CC(=O)NCC(=O)F.CNC → CC(=O)NCC(=O)N(C)C.F: 18.4